Calculated reactions, lowest barriers found (gas phase, no zero-point energy; products apart; closed-shell steps only; from a machine-learned potential)

CC1(C#N)CCCC[SiH2]1

| product | barrier (kcal/mol) | reaction energy (kcal/mol) | kind |
|---|---|---|---|
| C=CCC[SiH2]C(C)=C=N | 74.0 ± 0.6 | 42.0 ± 0.6 |  |
| C[C@]12[C]N[C@H](CCC1)[SiH2]2 | 94.3 ± 2.1 | 50.5 ± 0.6 |  |

* * *

CC1=CC([SiH3])CPC1

| product | barrier (kcal/mol) | reaction energy (kcal/mol) | kind |
|---|---|---|---|
| C[C@H]1CPC[C@@H]2[SiH2][C@H]12 | 56.0 ± 0.6 | 13.6 ± 0.6 |  |
| CC1=CPCC=C1.[SiH4] | 58.3 ± 0.6 | 25.8 ± 0.6 |  |
| C=PCC(C)/C=C/[SiH3] | 63.7 ± 0.6 | 22.3 ± 0.6 |  |